Calculated relative energies of isomers, kcal/mol (gas phase, electronic energies; best shapes found; machine-learned potential)

FC1(F)CCON1  0.0
C=CC(F)(F)NO  10.1 ± 0.5
[O-]/[NH+]=C(/F)CCF  20.4 ± 0.5

[C-]#[N+]CCCC(F)=S  0.0
C=N/C=C/CC(F)=S  3.4 ± 0.6
FC(=S)CC1C=NC1  9.5 ± 0.6
F/C(S)=C/C1C=NC1  18.3 ± 0.6
F[C@@]1(S)C[C@@H]2C=N[C@@H]21  21.5 ± 0.6
C=C(F)SN1C=CC1  34.4 ± 0.6

CC#CC(C)C(=O)[O-]  0.0
CC#C/C(C)=C(/[O-])O  12.3 ± 0.3
CC1=[C-]C(C)C(=O)O1  18.3 ± 0.4
[CH2-]C#CC(C)C(=O)O  26.3 ± 0.3

BN(C)[C@@H](CCC)[Si@@H](N)[SiH3]  0.0
BN(C)[C@@H](CCC)[Si@H](N)[SiH3]  0.6 ± 0.7
CCC1[BH2-][NH+](C)C1[SiH](N)[SiH3]  20.3 ± 0.7